Calculated relative energies of isomers, kJ/mol (gas phase, electronic energies; best shapes found; from a machine-learned potential, ±2 kJ/mol)

CN(C)C=C1CCCC1 < CN(C)CC1C=CCC1 < CN(C)[C@@H]1[C@H]2CCC[C@H]21 < C[NH+](C)[C@H]1[C-]2CCC[C@@H]21
0, 3, 19, 299

---

CC[C@](N)(C#N)[Si@@H](C)N < CC/N=C/C(=N)[SiH](C)N < CCN=C=C(N)[SiH](C)N < C/C=N/[C-]=C(\[NH3+])[SiH](C)N
0, 67, 117, 301

---

CCC(CF)C(C)=S < C[C@@]1(S)C[C@@H]1CCF < CC/C=C(/C)CSF < C=C(SF)C(C)CC < C/C=C\C(C)(C)SF < CC[C@H]1C[C@@]1(C)SF
0, 44, 58, 59, 71, 77

---

O=C1CCC(F)=CO1 < O=CC1(F)CCC1=O < O=C=CCC(F)C=O < O=CC/C=C(/F)C=O
0, 81, 84, 85